Computed barriers for different R in [R]C=CC with dimethylborane (addition) (gas phase, no zero-point energy; relative to separate molecules; lowest routes found; ±0.6 kcal/mol)

R = hydroxymethyl: C/C=C/CO.CBC → CCC(CO)B(C)C

| R | barrier (kcal/mol) | reaction energy (kcal/mol) |
|---|---|---|
| methylsulfinyl | 6 | -33 |
| trifluoromethyl | 4 | -34 |
| hydroxymethyl | 2 | -31 |
| fluoromethyl | 2 | -31 |
| H | 0 | -33 |